Isomers, calculated energies in kcal/mol (gas phase, electronic energies; best shapes found; ±0.6 kcal/mol)

| isomer | energy |
|---|---|
| C=C=C1OCCC1N | 0.0 |
| C=C=C(C=N)OCC | 7.7 |
| C=C=COCCC=N | 14.6 |
| CC#COCCC=N | 20.7 |

| isomer | energy |
|---|---|
| C[C@@H]1CC[Si@H](Cc2ccccc2)O1 | 0.0 |
| CC(=O)CC[SiH2]Cc1ccccc1 | 32.4 |
| C=C(O)CC[SiH2]Cc1ccccc1 | 45.3 |